Calculated start, saddle point and product (gas phase, no zero-point energy; machine-learned potential, ±3 kJ/mol)

C[C@@H]1[Si@@H](C)[C@]1(C)F → C=CC(C)(F)[SiH2]C

Reactant (Å):
C -1.773 0.702 -1.364
C -0.528 0.036 -0.811
Si -0.443 -0.461 0.980
C 0.490 -1.961 1.579
C 0.415 0.905 0.053
C 1.872 0.889 -0.298
F -0.028 2.215 0.196
H -2.447 -0.044 -1.778
H -1.524 1.417 -2.149
H -2.307 1.246 -0.588
H 0.019 -0.555 -1.542
H -1.610 -0.070 1.784
H 0.553 -2.719 0.799
H -0.015 -2.401 2.436
H 1.502 -1.699 1.881
H 2.233 -0.136 -0.387
H 2.456 1.389 0.474
H 2.039 1.395 -1.250

Transition state (Å), 171 kJ/mol above it:
C -1.908 0.965 -1.027
C -0.740 0.290 -1.459
Si -0.463 -0.229 0.998
C 0.714 -0.819 2.342
C 0.405 0.520 -0.600
C 1.725 -0.122 -0.957
F 0.631 1.895 -0.388
H -2.861 0.662 -1.445
H -1.815 2.036 -0.883
H -1.854 0.715 0.265
H -0.790 -0.632 -2.020
H -1.177 -1.431 0.491
H 1.461 -1.494 1.915
H 0.172 -1.373 3.110
H 1.235 0.011 2.817
H 1.586 -1.183 -1.164
H 2.436 -0.019 -0.139
H 2.145 0.357 -1.840

Product (Å), at -48 kJ/mol:
C -1.684 1.305 -1.857
C -0.957 0.261 -1.467
Si -0.465 -0.533 1.169
C 0.911 -0.619 2.419
C 0.123 0.310 -0.437
C 1.426 -0.255 -0.975
F 0.366 1.658 -0.090
H -2.453 1.195 -2.606
H -1.516 2.286 -1.439
H -1.607 0.250 1.677
H -1.134 -0.721 -1.892
H -0.929 -1.892 0.808
H 1.713 -1.274 2.081
H 0.539 -1.005 3.367
H 1.329 0.372 2.597
H 1.300 -1.306 -1.237
H 2.217 -0.176 -0.231
H 1.724 0.291 -1.869

Bond lengths, start to saddle to product (Å; atoms in order): C1–H10 1.09, 1.32, 3.69; C2–Si3 1.86, 2.53, 2.80; Si3–H10 2.97, 1.83, 1.47


O=C(C#CCl)C1CCPC1 → C1=CPCC1.O=C=C=CCl

Reactant (Å):
O -0.520 -0.172 -2.543
C -0.198 -0.633 -1.468
C 0.918 -1.561 -1.376
C 1.864 -2.308 -1.298
Cl 3.140 -3.318 -1.214
C -0.948 -0.257 -0.194
C -0.999 1.272 -0.095
C 0.396 1.704 0.351
P 0.919 0.515 1.681
C -0.312 -0.777 1.101
H -1.952 -0.668 -0.329
H -1.296 1.712 -1.045
H -1.734 1.551 0.662
H 0.432 2.728 0.719
H 1.103 1.629 -0.478
H 0.092 1.069 2.687
H -1.076 -0.912 1.864
H 0.183 -1.735 0.955

Transition state (Å), 190 kJ/mol above it:
O -1.212 -0.165 -2.562
C -0.474 -0.669 -1.781
C 0.662 -1.509 -1.844
C 1.302 -1.936 -0.799
Cl 2.651 -2.928 -0.588
C -0.965 -0.218 -0.046
C -0.833 1.303 -0.061
C 0.571 1.620 0.449
P 0.904 0.439 1.837
C -0.214 -0.768 1.028
H -1.967 -0.618 -0.179
H -1.036 1.724 -1.044
H -1.570 1.714 0.634
H 0.683 2.651 0.779
H 1.317 1.435 -0.327
H -0.083 0.964 2.716
H -0.550 -1.658 1.548
H 0.833 -1.540 0.222

Product (Å), at 56 kJ/mol:
O -0.196 -0.340 -2.525
C 0.695 -0.914 -2.043
C 1.719 -1.651 -1.722
C 2.497 -1.881 -0.677
Cl 3.805 -2.998 -0.737
C -1.852 -0.021 0.326
C -1.508 1.411 0.028
C -0.025 1.609 0.377
P 0.483 0.267 1.554
C -0.999 -0.694 1.104
H -2.771 -0.454 -0.050
H -1.699 1.654 -1.019
H -2.146 2.064 0.630
H 0.192 2.592 0.790
H 0.585 1.490 -0.519
H -0.009 0.835 2.758
H -1.155 -1.719 1.411
H 2.398 -1.408 0.294

Changing bonds at start, saddle and product (Å; atoms numbered as listed): C2–C6 1.53, 1.86, 3.59; C10–H18 1.09, 1.53, 3.56; C4–H18 2.87, 1.19, 1.08